Calculated relative energies of isomers, kJ/mol (gas phase, no zero-point energy; best shapes found; from a machine-learned potential)

| isomer | energy |
|---|---|
| C=C1SC(NC)=NC1C | 0 |
| C=C1S/C(=N\C)NC1C | 15 ± 3 |
| C/C=C(\S)CN(C)C#N | 86 ± 3 |
| CN=C=NC(C)C(C)=S | 90 ± 3 |
| C=C(S)C(C)N=C=NC | 105 ± 3 |

| isomer | energy |
|---|---|
| ON1CCCC(F)(F)O1 | 0 |
| O=[N+]([O-])CCCC(F)F | 4 ± 3 |
| O=NOCCCC(F)F | 15 ± 3 |
| [O-]/[N+](O)=C/CCC(F)F | 63 ± 3 |

| isomer | energy |
|---|---|
| CC#CCCCC(F)(F)F | 0 |
| CC#CCCC(F)(F)CF | 53 ± 3 |
| FC(F)(F)CCCC1=CC1 | 93 ± 3 |

| isomer | energy |
|---|---|
| CC(=N)CSC(=S)Cl | 0 |
| CC1=CSC(Cl)SN1 | 16 ± 2 |
| CC(=N)C(Cl)SC=S | 25 ± 2 |
| Cc1c[s+](Cl)[cH-]s[nH]1 | 128 ± 2 |
| C/C([NH-])=C/[S+]1SC1Cl | 142 ± 2 |

| isomer | energy |
|---|---|
| CC1CCCC(=O)NC1 | 0 |
| C=C(C)CCCC(N)=O | 43 ± 3 |
| CC1CCCC(=N)OC1 | 86 ± 3 |
| C=C(C)CCCC(=N)O | 94 ± 3 |
| CC1=CCCC(N)OC1 | 128 ± 3 |

| isomer | energy |
|---|---|
| CC(=O)C/C=C(/C)O | 0 |
| CC(=O)/C=C/C(C)O | 31 ± 1 |
| C/C(O)=C/C=C(\C)O | 43 ± 1 |
| C=C(O)C/C=C(/C)O | 56 ± 1 |
| C=C(O)/C=C\C(C)O | 80 ± 1 |
| C[C@]1(O)C=C[C@@]1(C)O | 106 ± 1 |

| isomer | energy |
|---|---|
| CCO/C(C=O)=C\N | 0 |
| CC1OC=C(CN)O1 | 20 ± 2 |
| C[C@@H]1O[C@@]1(C=O)CN | 49 ± 2 |
| C=COC(C=O)CN | 56 ± 2 |
| CC1=[O+][C-](CN)CO1 | 210 ± 9 |

| isomer | energy |
|---|---|
| C=C(C)C(=O)OC(C)Br | 0 |
| C=C(C)C(=O)OCCBr | 7 ± 3 |
| OC(OCCBr)=C1CC1 | 202 ± 3 |
| C=C1CC1(O)OCCBr | 224 ± 3 |

| isomer | energy |
|---|---|
| CCC(=O)C(CC)CC | 0 |
| C/C=C(\O)C(CC)CC | 42 ± 2 |
| C/C=C(/O)C(CC)CC | 51 ± 2 |

| isomer | energy |
|---|---|
| COCCCCOC(C)=O | 0 |
| COC[C@@H]1CCO[C@]1(C)O | 24 ± 2 |
| C=C(O)OCCCCOC | 106 ± 2 |